[1,3] hydrogen shift, calculated barrier and reaction energy (electronic energies, gas phase; closed-shell steps only; from a machine-learned potential, ±0.6 kcal/mol)

(barrier, reaction energy; kcal/mol)
CC1CSC=C(S)N1>>CC1CSC=C([S-])[NH2+]1  34  18
C=CC(CC)(OC)C(=C)N>>C=CC(CC)(OC)C(C)=N  67  -2
C=C(N)C(=O)OC(C)=O>>CC(=N)C(=O)OC(C)=O  70  0
CN1CO/C1=C(\N)O>>CN1CO/C1=C(\[NH3+])[O-]  42  25
CC(N)(CO)NC(N)=O>>CC(N)(CO)/N=C(\N)O  49  12
C[C@@H](F)[C@H]1COC(=O)N1>>C[C@@H](F)[C@H]1COC(O)=N1  57  15
N=C1CC[SiH2]N1>>NC1=CC[SiH2]N1  84  11
CCC1(S)CCON1>>CCC1([S-])CCO[NH2+]1  28  19
OCC=C=C=CP>>OCC=C=CC=P  49  -11
CC(N)(/C=C(/S)CN)CCP>>CC(N)(CCP)CC(=S)CN  56  -6
CC1=NOC(=O)CC1>>CC1=NOC(O)=CC1  70  18
CC1CSC=C(S)N1>>CC1CSCC(=S)N1  42  -12
CC(=O)C(Cl)(Br)N=N>>C=C(O)C(Cl)(Br)N=N  73  11
C/[O+]=C(\O)CB(O)O>>C[OH+]/C(O)=C/B(O)O  78  41
CC[C@@H](C=O)[C@H](N)Cl>>CC/C(=C\O)C(N)Cl  74  7